Computed reactions, easiest found (electronic energies, gas phase; relative to separate molecules; products apart, ions in contact)

reaction, barrier, reaction energy (kJ/mol)
C=C1C[C@@H](C)N(Cl)[C@H]1O>>C=C(C=O)CC(C)NCl,175 ± 3,24 ± 3
C=C1C[C@@H](C)N(Cl)[C@H]1O>>C=C1CC(C)[NH+]=C1O.[Cl-],238 ± 9,-185 ± 3
C=C1C[C@@H](C)N(Cl)[C@H]1O>>C=C1CC(C)=NC1O.Cl,244 ± 9,-59 ± 3
OC1=CC=NC1.P[C@@]12CC[C@@H]1C2>>O[C@]1(P[C@@]23CC[C@@H]2C3)C=CNC1,164 ± 4,-53 ± 4
OC1=CC=NC1.P[C@@]12CC[C@@H]1C2>>O[C@]1([C@H]2C[C@@]3(P)C[C@@H]23)C=CNC1,248 ± 4,-52 ± 4
OC1=CC=NC1.P[C@@]12CC[C@@H]1C2>>O[C@@]1([C@H]2[C@H]3CC[C@]32P)C=CNC1,253 ± 4,-37 ± 4
C/[O+]=C\F>>C#[O+].CF,185 ± 1,71 ± 1